Easiest reactions found, calculated (electronic energies, gas phase; reactants and products apart; closed-shell steps only; from a machine-learned potential)

From C=C[C@](C)(N)/N=N/[C@@H](N)CN

| product | reaction energy (kJ/mol) | barrier (kJ/mol) | kind |
|---|---|---|---|
| C=CC(C)(N)N/N=C/N.C=N | +79 ± 3 | 186 ± 3 |  |
| C=CC(C)=N.N=NC(N)CN | +85 ± 3 | 218 ± 3 |  |
| C[C@@H]1N(/N=C(/N)CN)[C@@]1(C)N | -7 ± 3 | 274 ± 3 |  |
| C=CC(C)(N)N/N=C(/N)CN | -29 ± 3 | 290 ± 3 | [1,3] hydrogen shift |
| C=CC(=C)/N=N/C(N)CN.N | +69 ± 3 | 307 ± 3 | loss of ammonia |

From CC(C)(C)/N=N/C(O)BS

| product | reaction energy (kJ/mol) | barrier (kJ/mol) | kind |
|---|---|---|---|
| CC(C)(C)/N=[NH+]/C(O)B[S-] | +80 ± 3 | 85 ± 3 | [1,4] hydrogen shift |
| CC(C)(C)/N=[NH+]/[BH-](S)C=O | -12 ± 3 | 216 ± 3 |  |

From CSC12CC=C(C)N1NC2

| product | reaction energy (kJ/mol) | barrier (kJ/mol) | kind |
|---|---|---|---|
| CS[C@]12CN[C@H](C1)C(C)=N2 | -141 ± 3 | 117 ± 9 | [1,3] shift of a group |
| CSC12CCC(C)=[N+]1[N-]C2 | +106 ± 3 | 304 ± 9 | hydrogen shift |

From CB(O)C(C)(Cl)/C(C)=N/CO

| product | reaction energy (kJ/mol) | barrier (kJ/mol) | kind |
|---|---|---|---|
| C/C(Cl)=C(/C)NCO.CB=O | +63 ± 3 | 85 ± 3 |  |
| C=C(B(C)O)/C(C)=N/CO.Cl | +60 ± 3 | 199 ± 3 | loss of hydrogen chloride |
| C/C=N\CO.CC(C)(Cl)B=O | +101 ± 3 | 374 ± 3 |  |
| CB(O)[C@]1(Cl)CN(CO)[C@@H]1C | +69 ± 3 | 382 ± 9 |  |

From C/C=C(\F)CC.CC1(Br)C=C1

| product | reaction energy (kJ/mol) | barrier (kJ/mol) | kind |
|---|---|---|---|
| C=C[C@](F)(CC)[C@H]1C[C@]1(C)Br | -184 ± 3 | 117 ± 3 | addition |

From C[C@H]1OCC(=C=O)[Si@@H]1C

| product | reaction energy (kJ/mol) | barrier (kJ/mol) | kind |
|---|---|---|---|
| C=C1C(=O)O[C@H](C)[Si@H]1C | -60 ± 3 | 273 ± 3 | [1,3] shift of a group |
| C[C@H]1OC[C@H](C#[O+])[Si-]1C | +186 ± 3 | 276 ± 3 | [1,2] hydrogen shift |
| C=C[SiH](C)C(=C=O)CO | +19 ± 3 | 279 ± 3 |  |
| C=C(C=O)[SiH](C)C(C)=O | -2 ± 3 | 298 ± 3 |  |
| C=[SiH]C(C)OCC=C=O | +226 ± 3 | 312 ± 3 |  |
| C=C(C(C)=O)[SiH](C)C=O | +9 ± 3 | 389 ± 3 |  |

From C/C=C(\S)OCOC

| product | reaction energy (kJ/mol) | barrier (kJ/mol) | kind |
|---|---|---|---|
| CC=C=S.COCO | +61 ± 2 | 154 ± 2 |  |
| CCC(=S)OCOC | -71 ± 2 | 197 ± 2 |  |

From CN1COC(N)C1

| product | reaction energy (kJ/mol) | barrier (kJ/mol) | kind |
|---|---|---|---|
| C=[N+](C)CC(N)[O-] | +188 ± 2 | 198 ± 2 | ring opening |
| CN(CO)CC=N | +41 ± 2 | 217 ± 2 |  |
| CN(C=O)CCN | -57 ± 2 | 284 ± 2 |  |
| CN1C=COC1.N | +89 ± 2 | 299 ± 2 | loss of ammonia |
| CN(C)COC=N | +22 ± 2 | 415 ± 2 |  |